Loss of acetylene, calculated (electronic energies, gas phase; products apart; closed-shell steps only; from a machine-learned potential)

barrier, reaction energy in kJ/mol
C#CC(C)/N=C(\N)CCl>>C#C.C/C=N\C(=N)CCl  236 ± 3  117 ± 3
C=CCON(C)C(=O)OC=C>>C#C.C=CCON(C)C(=O)O  245 ± 3  119 ± 3
C#CS/C(=C/C)CO>>C#C.C=CC(=S)CO  296 ± 2  74 ± 2
C=CN1C=CNC1>>C#C.C1=NCNC1  312 ± 2  136 ± 2
C=COC1(C)CCCC1>>C#C.CC1(O)CCCC1  336 ± 2  134 ± 2
[BH3-][N+]#CCC=C>>C#C.[BH3-][NH+]=C=C  351 ± 2  259 ± 2